Calculated relative energies of isomers, eV (electronic energies, gas phase; best shapes found; ±0.02 eV)

C=CC(OC)C(N)=O < COC/C=C\C(N)=O < COC/C=C\C(=N)O < CO/C=C/C=C(/N)O
0.00, 0.02, 0.55, 0.75